Substituent effects on [R]CC(=O)SC with ozone, computed (gas phase, no zero-point energy; relative to separate molecules; products in contact; lowest routes found; machine-learned potential)

R = 2-hydroxyethyl: CSC(=O)CCCO.O=[O+][O-] → C[S+]=O.O=C(CCCO)O[O-]

R,barrier / kJ/mol,reaction energy / kJ/mol
2-furyl,64 ± 4,-189 ± 9
H,64 ± 2,-200 ± 9
propynyl,60 ± 3,-172 ± 9
4-(trifluoromethyl)phenyl,64 ± 5,-194 ± 5
2-hydroxyethyl,63 ± 3,-192 ± 3
chloromethyl,57 ± 3,-175 ± 9
acetoxy,72 ± 4,-198 ± 4
hydroxy,36 ± 3,-186 ± 9